Calculated start, saddle point and product (gas phase, no zero-point energy; from a machine-learned potential, ±0.5 kcal/mol)

C=C1N[C@@H]1[C@H](C)Cl → C=CC1NC1=C.Cl (loss of hydrogen chloride)

Reactant (Å):
C -2.00 -0.73 -1.34
C -0.69 -0.72 -1.18
N 0.48 -1.47 -1.32
C 0.54 -0.11 -0.70
C 0.73 0.01 0.78
C 0.38 1.39 1.30
Cl 2.44 -0.38 1.19
H -2.58 0.14 -1.11
H -2.50 -1.61 -1.72
H 0.58 -2.22 -0.64
H 1.08 0.61 -1.30
H 0.13 -0.76 1.28
H 0.54 1.45 2.37
H 1.00 2.14 0.81
H -0.66 1.60 1.08

Transition state (Å), 52 kcal/mol above it:
C -2.20 -1.41 -0.98
C -0.97 -0.92 -1.02
N 0.35 -1.10 -1.27
C -0.09 0.26 -0.79
C 0.15 0.49 0.60
C 0.79 1.63 1.12
Cl 2.59 -0.84 0.90
H -3.02 -0.76 -0.72
H -2.39 -2.44 -1.23
H 0.96 -1.55 -0.57
H 0.03 1.06 -1.51
H -0.07 -0.33 1.27
H 0.66 1.84 2.18
H 1.78 0.93 1.09
H 0.93 2.48 0.47

Product (Å), at 17 kcal/mol:
C -2.25 -1.38 -1.08
C -1.05 -0.82 -1.04
N 0.31 -1.04 -1.25
C -0.18 0.29 -0.72
C 0.06 0.62 0.70
C 0.53 1.80 1.11
Cl 3.19 -0.94 1.01
H -3.12 -0.80 -0.84
H -2.37 -2.41 -1.36
H 0.75 -1.60 -0.53
H -0.04 1.10 -1.43
H -0.17 -0.16 1.41
H 0.68 2.01 2.16
H 2.39 0.06 0.98
H 0.75 2.59 0.41

Bond lengths, start to saddle to product (Å; atoms in order): C5–Cl7 1.80, 2.80, 3.51; C6–H14 1.09, 1.21, 2.55; Cl7–H14 2.92, 1.96, 1.28


CC1C=C(Cl)CC1 → CC1=CC(Cl)=CC1.[H][H] (loss of hydrogen)

Reactant (Å):
C 1.30 -0.83 1.36
C 0.54 0.21 0.55
C 0.85 0.19 -0.93
C -0.27 0.30 -1.64
Cl -0.35 0.39 -3.36
C -1.51 0.44 -0.81
C -0.99 0.01 0.57
H 1.09 -1.83 0.98
H 1.00 -0.79 2.41
H 2.37 -0.66 1.30
H 0.79 1.21 0.94
H 1.85 0.12 -1.33
H -1.85 1.48 -0.82
H -2.32 -0.18 -1.18
H -1.19 -1.05 0.71
H -1.47 0.55 1.39

Transition state (Å), 64 kcal/mol above it:
C 1.36 -0.48 1.51
C 0.43 -0.13 0.39
C 0.79 -0.16 -0.98
C -0.36 0.10 -1.71
Cl -0.38 0.44 -3.40
C -1.44 0.30 -0.85
C -1.05 -0.42 0.42
H 1.40 -1.56 1.66
H 1.02 -0.03 2.45
H 2.37 -0.12 1.31
H -0.05 1.36 0.38
H 1.79 -0.17 -1.37
H -0.84 1.52 -0.14
H -2.46 0.44 -1.18
H -1.22 -1.49 0.31
H -1.55 -0.05 1.32

Product (Å), at 29 kcal/mol:
C 1.37 -0.83 1.43
C 0.48 -0.50 0.28
C 0.83 -0.11 -0.96
C -0.38 0.11 -1.74
Cl -0.35 0.62 -3.38
C -1.48 -0.13 -1.00
C -1.02 -0.55 0.37
H 1.23 -1.87 1.75
H 1.16 -0.20 2.29
H 2.42 -0.71 1.16
H -0.22 2.59 0.64
H 1.83 0.02 -1.34
H -0.80 2.57 0.18
H -2.50 -0.05 -1.32
H -1.37 -1.55 0.63
H -1.39 0.13 1.14

Bond lengths, start to saddle to product (Å; atoms in order): C2–H11 1.10, 1.57, 3.19; C6–H13 1.09, 1.53, 3.02; H11–H13 3.18, 0.96, 0.74